Calculated reactions, lowest barriers found (gas phase, electronic energies; products apart; machine-learned potential, ±0.5 kcal/mol)

reaction, barrier, reaction energy (kcal/mol)
CC(=C=O)OCF>>C[C@]1(C=O)O[C@H]1F,38.0,-11.6
CC(=C=O)OCF>>CC#CO.O=CF,60.9,12.8